Lowest calculated barriers found (gas phase, no zero-point energy; reactants and products apart; from a machine-learned potential)

reactant: C=N/C(N)=N/C.FP1C2CN21
product: CN/C(N)=N\C[C@@H]1[C@@H]2N1P2F
barrier: 34.0 ± 0.8 kcal/mol
reaction energy: -28.5 ± 0.8 kcal/mol

* * *

reactant: CCC(N)(F)P(O)CO
product: CCC(=N)P(O)CO.F
barrier: 43.3 ± 0.6 kcal/mol
reaction energy: 12.2 ± 0.6 kcal/mol

reactant: CCC(N)(F)P(O)CO
product: CCC(N)(F)/P=C\O.O
barrier: 72.1 ± 0.6 kcal/mol
reaction energy: 28.4 ± 0.6 kcal/mol

reactant: CCC(N)(F)P(O)CO
product: CCC(N)F.O=PCO
barrier: 80.9 ± 0.6 kcal/mol
reaction energy: 18.1 ± 0.6 kcal/mol

reactant: CCC(N)(F)P(O)CO
product: CC.N=C(F)P(O)CO
barrier: 109.2 ± 0.6 kcal/mol
reaction energy: 17.7 ± 0.6 kcal/mol

* * *

reactant: CC1=CCP(F)CN1
product: C=CC(C)=N.C=PF
barrier: 50.0 ± 0.6 kcal/mol
reaction energy: 35.9 ± 0.6 kcal/mol

reactant: CC1=CCP(F)CN1
product: CC1=CC=PCN1.F
barrier: 63.9 ± 0.6 kcal/mol
reaction energy: 30.6 ± 0.6 kcal/mol

reactant: CC1=CCP(F)CN1
product: CC1=CCP=CN1.F
barrier: 65.2 ± 0.6 kcal/mol
reaction energy: 30.2 ± 0.6 kcal/mol

reactant: CC1=CCP(F)CN1
product: C=C1[CH-]CP(F)C[NH2+]1
barrier: 78.9 ± 0.6 kcal/mol
reaction energy: 60.5 ± 0.6 kcal/mol

reactant: CC1=CCP(F)CN1
product: C[C@@]12NCP1C[C@H]2F
barrier: 81.3 ± 2.1 kcal/mol
reaction energy: 43.4 ± 0.6 kcal/mol

reactant: CC1=CCP(F)CN1
product: C=CC(C)N/C=P\F
barrier: 83.0 ± 0.6 kcal/mol
reaction energy: 21.9 ± 0.6 kcal/mol

* * *

reactant: C[C@H](S)[C@@H](C)[SiH2]C=O
product: C[C@@H]1S[C@@H](O)[SiH2][C@@H]1C
barrier: 37.8 ± 0.6 kcal/mol
reaction energy: -14.8 ± 0.6 kcal/mol

reactant: C[C@H](S)[C@@H](C)[SiH2]C=O
product: C=O.C[C@@H]1S[SiH2][C@@H]1C
barrier: 59.5 ± 0.6 kcal/mol
reaction energy: -0.1 ± 0.6 kcal/mol

reactant: C[C@H](S)[C@@H](C)[SiH2]C=O
product: C[C@H](S)[C@@H](C)/[SiH]=C/O
barrier: 63.3 ± 0.6 kcal/mol
reaction energy: 22.9 ± 0.6 kcal/mol

reactant: C[C@H](S)[C@@H](C)[SiH2]C=O
product: CCC(C)S[SiH2]C=O
barrier: 66.1 ± 0.6 kcal/mol
reaction energy: -16.1 ± 0.6 kcal/mol

reactant: C[C@H](S)[C@@H](C)[SiH2]C=O
product: C=CC(C)[SiH2]C=O.S
barrier: 67.1 ± 0.6 kcal/mol
reaction energy: 21.9 ± 0.6 kcal/mol

reactant: C[C@H](S)[C@@H](C)[SiH2]C=O
product: C/C=C(/C)[SiH2]C=O.S
barrier: 68.5 ± 0.6 kcal/mol
reaction energy: 19.4 ± 0.6 kcal/mol

reactant: C[C@H](S)[C@@H](C)[SiH2]C=O
product: C[C@H]1[SiH2][C@H](O)C[C@@H]1S
barrier: 80.7 ± 0.7 kcal/mol
reaction energy: -9.0 ± 0.6 kcal/mol